Calculated reactions and barriers (gas phase, no zero-point energy; relative to separate molecules; products apart, ions in contact; closed-shell steps only; ±3 kJ/mol)

CN[C:1](COCBr)([OH:2])[Cl:3]>>CN[C:1](COCBr)=[O:2].[ClH:3]
broken C1-Cl3, O2-H4; formed Cl3-H4
barrier 35 kJ/mol   energy change -13 kJ/mol

CN[C:1](O)(COCBr)[Cl:2]>>C/[NH+]=[C:1](\O)COCBr.[Cl-:2]
broken C1-Cl2
barrier 69 kJ/mol   energy change 8 kJ/mol

C[NH:1][C:2](O)(COCBr)[Cl:3]>>C/[N:1]=[C:2](\O)COCBr.[ClH:3]
broken N1-H4, C2-Cl3; formed Cl3-H4
barrier 106 kJ/mol   energy change 54 kJ/mol

C[NH:1]C(Cl)(COCBr)[OH:2]>>C[NH2+:1]C(Cl)(COCBr)[O-:2]
broken O2-H3; formed N1-H3
barrier 152 kJ/mol   energy change 46 kJ/mol

C[NH:1][C:2](Cl)(COCBr)[OH:3]>>C/[N:1]=[C:2](\Cl)COCBr.[OH2:3]
broken N1-H4, C2-O3; formed O3-H4
barrier 248 kJ/mol   energy change 57 kJ/mol

CN[C:1](Cl)([OH:2])[CH2:3]OCBr>>CN/[C:1](Cl)=[CH:3]/OCBr.[OH2:2]
broken C1-O2, C3-H4; formed O2-H4
barrier 282 kJ/mol   energy change 114 kJ/mol

C/[CH:1]=N/[CH:2](C)[O:3][CH2:4]C>>C[CH2:1]/N=[CH:2]\C.C[CH:4]=[O:3]
broken C2-O3, C4-H5; formed C1-H5
barrier 213 kJ/mol   energy change 55 kJ/mol

CCOC(C)/[N:2]=C/[CH3:1]>>CCOC(C)[NH:2]C=[CH2:1]
broken C1-H3; formed N2-H3
barrier 289 kJ/mol   energy change 20 kJ/mol

C/C=N/C(C)[O:1][CH2:2][CH3:3]>>C/C=N/C(C)[OH:1].[CH2:2]=[CH2:3]
broken O1-C2, C3-H4; formed O1-H4
barrier 300 kJ/mol   energy change 77 kJ/mol

CC[O:3][CH:2](C)/N=C/[CH3:1]>>C/[CH:2]=N/C=[CH2:1].CC[OH:3]
broken C1-H4, C2-O3; formed O3-H4
barrier 314 kJ/mol   energy change 83 kJ/mol

C=C(C)C[NH:1]S.C[C@]1(O)[O:2][C@@H:3]1Cl>>C=C(C)C[N:1](S)[CH:3](Cl)C(C)(O)[OH:2]
broken N1-H4, O2-C3; formed N1-C3, H4-O2
barrier 182 kJ/mol   energy change -143 kJ/mol

C=C(C)CN[SH:1].C[C@]1(O)[O:2][C@@H:3]1Cl>>C=C(C)CN[S:1][CH:3](Cl)C(C)(O)[OH:2]
broken S1-H4, O2-C3; formed S1-C3, H4-O2
barrier 203 kJ/mol   energy change -161 kJ/mol

CO[C@@H](C)[C@@H](C)[C:1](=[NH:2])[NH2:3]>>CO[C@@H](C)[C@@H](C)[C:1]#[N:2].[NH3:3]
broken C1-N3, N2-H4; formed N3-H4
barrier 270 kJ/mol   energy change 40 kJ/mol

CO[C@H](C)[C@H:1](C)C(N)=[NH:2]>>COC(C)[C:1](C)=C(N)[NH2:2]
broken C1-H3; formed N2-H3
barrier 290 kJ/mol   energy change 37 kJ/mol

C[O:1][C@H:2](C)[C@H:3](C)C(=N)N>>C/[CH:2]=[C:3](/C)C(=N)N.C[OH:1]
broken O1-C2, C3-H4; formed O1-H4
barrier 302 kJ/mol   energy change 73 kJ/mol

CO[C@H](C)[C@H:1](C)[C:2](=N)[NH2:3]>>COC(C)[C:1](C)=[C:2]=N.[NH3:3]
broken C1-H4, C2-N3; formed N3-H4
barrier 356 kJ/mol   energy change 147 kJ/mol

CO[C@H](C)[C@H:1](C)[C:2](=N)[NH2:3]>>COC(C)[CH2:1]C.N=[C:2]=[NH:3]
broken C1-C2, N3-H4; formed C1-H4
barrier 431 kJ/mol   energy change 100 kJ/mol

CO[C@H](C)[C@H:1](C)[C:2](N)=[NH:3]>>COC(C)[CH2:1]C.N[C:2]#[N:3]
broken C1-C2, N3-H4; formed C1-H4
barrier 462 kJ/mol   energy change 86 kJ/mol

CO/C(=N/[C:2]#[C:3]N=[S:4])[CH3:1]>>COC(/N=[C:2]1\[CH:3]=N[S:4]1)=[CH2:1]
broken C1-H5; formed C2-S4, C3-H5
barrier 177 kJ/mol   energy change -72 kJ/mol

N/C=C(\O)[CH:2](/C=[CH:1]/N)[CH2:3][NH2:4]>>N/C=C(O)/[CH:2]=C\[CH2:1]N.[CH2:3]=[NH:4]
broken C2-C3, N4-H5; formed C1-H5
barrier 258 kJ/mol   energy change 92 kJ/mol

NCC(/[CH:2]=[CH:1]/N)/[C:3](O)=C/[NH2:4]>>NC[C@@H]1[C@@H:2]([CH2:1]N)[C:3]1(O)C=[NH:4]
broken N4-H5; formed C1-H5, C2-C3
barrier 270 kJ/mol   energy change 46 kJ/mol

N/C=C(\O)C(CN)/[CH:2]=C/[NH2:1]>>N/C=C(\O)C(CN)[CH2:2]C=[NH:1]
broken N1-H3; formed C2-H3
barrier 287 kJ/mol   energy change 2 kJ/mol